[1,5] shift of a group: 6 computed examples (gas phase, electronic energies; closed-shell steps only; ±0.7 kcal/mol)

(barrier, reaction energy; kcal/mol)
C=C=C1C=CSBC1=C | C=C1BC(=C)C1=CC=S | 67.9 | 37.0
CC1(NN)C=CN=C1C=O | CC1C=NC(C=O)=C1NN | 33.2 | -13.1
CC1(NN)C=CN=C1C=O | CC1=CC=NC1(C=O)NN | 33.0 | -3.6
CSC=C=C/C(O)=C/N | C#C/C=C(/O)C(N)SC | 48.0 | 4.7
CC(=C=CO)N=C=O | C#C/C(C)=N\C(=O)O | 56.7 | -4.3
CC1(NN)C=CN=C1C=O | CC1(C=O)N=CC=C1NN | 32.8 | -11.3